Computed reactions and their energies (gas phase, electronic energies; reactants and products apart; closed-shell steps only; machine-learned potential, ±3 kJ/mol)

Start: [BH3-]OC(=[OH+])CCO
  BOC(O)CCO   reaction energy -73 kJ/mol  ([1,3] hydrogen shift)
  O.[BH3-]OC(=[OH+])C=C   reaction energy 46 kJ/mol  (loss of water)


Start: C/N=C/C#CC1=CNCC1C
  C/N=C/C#C[C@]1(C=N)C[C@H]1C   reaction energy 79 kJ/mol  ([1,3] shift of a group)
  C.C/N=C/C#CC1=CCN=C1   reaction energy 56 kJ/mol  (loss of methane)


Start: CC#CC(C)C.S=C=C1NC1S
  CC1=C(C(C)C)[C@]2(N[C@@H]2S)C1=S   reaction energy -242 kJ/mol  ([2+2] cycloaddition)


Start: CCC(O)C#N.FCC12C[PH]1=N2
  CCC(O)=C=NC1(CF)CPN1   reaction energy 29 kJ/mol


Start: C[C@H]1[C@@H](C)C=CC2(CC2)[C@H]1C
  CCC1=CC=C(C)[C@H](C)[C@@H]1C   reaction energy -49 kJ/mol


Start: C=C(CCC)C(O)Cl
  C=C(C=O)CCC.Cl   reaction energy 27 kJ/mol  (loss of hydrogen chloride)
  C=C.C=C(C)C(O)Cl   reaction energy 105 kJ/mol  (loss of ethylene)


Start: CC(CN)C(=O)CC=O
  C/C(CN)=C(/O)CC=O   reaction energy 24 kJ/mol
  CC(CN)/C(O)=C/C=O   reaction energy -17 kJ/mol  ([1,3] hydrogen shift)
  CC(CN)C(=O)/C=C/O   reaction energy 12 kJ/mol  ([1,3] hydrogen shift)
  C/C(CN)=C1\CC(O)O1   reaction energy 86 kJ/mol
  C=CCN.O=CCC=O   reaction energy 141 kJ/mol
  CC(=C=O)CN.CC=O   reaction energy 116 kJ/mol  (loss of acetaldehyde)
  C=N.CCC(=O)CC=O   reaction energy 96 kJ/mol


Start: CS[C@](O)(C#N)C[C@@H]1CO1
  CS.N#CC(=O)CC1CO1   reaction energy 71 kJ/mol  (loss of methanethiol)
  CSC(O)(C#N)CCC=O   reaction energy -98 kJ/mol
  CSC(O)(C#N)CC(C)=O   reaction energy -121 kJ/mol


Start: N#CC(O)CC1CCC1
  C=C.C=CCC(O)C#N   reaction energy 91 kJ/mol  (retro-[2+2] cycloaddition)
  N#C/C=C/C1CCC1.O   reaction energy 33 kJ/mol  (loss of water)
  O=CCC1CCC1.[C-]#[NH+]   reaction energy 134 kJ/mol
  CC1CCC1.N#CC=O   reaction energy 93 kJ/mol
  N=C1[C@H](O)[C@H]1C1CCC1   reaction energy 164 kJ/mol


Start: N#CC(O)CCc1ccccc1
  N#C/C=C\Cc1ccccc1.O   reaction energy 40 kJ/mol  (loss of water)
  N#C[C@H]1CC[C@H]2C=CC=C[C@@H]2O1   reaction energy 98 kJ/mol


Start: C=C(C)C(C)(O)C#N
  C=C(C)C(C)=O.[C-]#[NH+]   reaction energy 108 kJ/mol
  CC1(C)OC1(C)C#N   reaction energy 24 kJ/mol
  C=C(C)C(=C)C#N.O   reaction energy 33 kJ/mol  (loss of water)
  C=C=C.CC(O)=C=N   reaction energy 283 kJ/mol
  C=CC.CC(=O)C#N   reaction energy 72 kJ/mol  (loss of propene)
  C.C=C(C)C(=O)C#N   reaction energy 41 kJ/mol  (loss of methane)
  C=C1CC(=N)C1(C)O   reaction energy 88 kJ/mol


Start: N#CC(O)CCF
  C=CC(O)C#N.F   reaction energy 62 kJ/mol  (loss of hydrogen fluoride)
  C=CF.N=C=CO   reaction energy 239 kJ/mol
  O=CCCF.[C-]#[NH+]   reaction energy 138 kJ/mol
  CCF.N#CC=O   reaction energy 89 kJ/mol
  OC1CCN=C1F   reaction energy -9 kJ/mol